Easiest reactions found, calculated (gas phase, no zero-point energy; reactants and products apart)

**C=C[C@H]1N[C@@H]1F**
* C=C[CH-]/[NH+]=C/F, energy change 22.7 ± 0.4 kcal/mol, activation energy 34.5 ± 0.4 kcal/mol  (ring opening)
* C/C=C\C(=N)F, energy change -27.7 ± 0.4 kcal/mol, activation energy 54.5 ± 0.5 kcal/mol
* C=CC(F)C=N, energy change -12.8 ± 0.4 kcal/mol, activation energy 57.0 ± 0.4 kcal/mol
* C=CC1C=N1.F, energy change 20.4 ± 0.4 kcal/mol, activation energy 59.4 ± 0.5 kcal/mol  (loss of hydrogen fluoride)
* C=CC1=CN1.F, energy change 47.5 ± 0.4 kcal/mol, activation energy 76.3 ± 0.4 kcal/mol  (loss of hydrogen fluoride)

**OBCC=S**
* C=CSBO, energy change -12.1 ± 0.3 kcal/mol, activation energy 16.5 ± 0.4 kcal/mol  ([1,3] shift of a group)
* B=O.C=CS, energy change 16.7 ± 0.3 kcal/mol, activation energy 27.2 ± 0.4 kcal/mol
* OB/C=C\S, energy change 0.4 ± 0.4 kcal/mol, activation energy 49.2 ± 0.3 kcal/mol  ([1,3] hydrogen shift)
* OB1CCS1, energy change -26.1 ± 0.3 kcal/mol, activation energy 50.2 ± 0.4 kcal/mol
* BO.C=C=S, energy change 37.0 ± 0.3 kcal/mol, activation energy 52.9 ± 0.4 kcal/mol
* SC1CBO1, energy change 14.5 ± 0.4 kcal/mol, activation energy 62.2 ± 0.3 kcal/mol
* O=BCC=S.[H][H], energy change 18.9 ± 0.3 kcal/mol, activation energy 63.0 ± 0.3 kcal/mol  (loss of hydrogen)
* B=O.CC=S, energy change 14.0 ± 0.4 kcal/mol, activation energy 65.5 ± 0.3 kcal/mol

**CC1=CONC=C1N**
* C/C(C=O)=C(\N)C=N, energy change -48.0 ± 0.6 kcal/mol, activation energy 5.1 ± 0.6 kcal/mol  (ring opening)

**COc1ccc([C@H]2N[C@@H]2CCO)cc1**
* COc1ccc(/C=[NH+]/[CH-]CCO)cc1, energy change 19.0 ± 1.0 kcal/mol, activation energy 51.2 ± 1.0 kcal/mol  (ring opening)

**C/N=C/C(=O)F.O=CC12CN1N2**
* C=N[C@H](C(=O)F)[C@H](O)[C@]12CN1N2, energy change -14.0 ± 0.8 kcal/mol, activation energy 37.0 ± 0.8 kcal/mol  (addition)

**CC1=CN=C(F)CO1**
* C=C(F)/N=C\C(C)=O, energy change 11.7 ± 0.6 kcal/mol, activation energy 36.7 ± 0.6 kcal/mol  (ring opening)
* CC1=[O+][CH-]C(F)=NC1, energy change 36.5 ± 0.6 kcal/mol, activation energy 53.1 ± 0.6 kcal/mol  (hydrogen shift)
* CC1C=NC(F)=CO1, energy change 10.1 ± 0.6 kcal/mol, activation energy 53.6 ± 0.6 kcal/mol  ([1,5] hydrogen shift)
* C=C1C=NC(F)CO1, energy change 6.1 ± 0.6 kcal/mol, activation energy 76.2 ± 0.6 kcal/mol  ([1,5] hydrogen shift)
* FC1=N[C@H]2C[C@H]2OC1, energy change 18.1 ± 0.6 kcal/mol, activation energy 78.0 ± 0.8 kcal/mol
* Cc1cnc(CF)o1, energy change -13.5 ± 0.6 kcal/mol, activation energy 83.2 ± 0.6 kcal/mol
* C=C=C/N=C(/F)CO, energy change 34.1 ± 0.6 kcal/mol, activation energy 86.7 ± 0.6 kcal/mol

**CC[C@H]1N[C@@H]1C1CC1**
* CC[CH-]/[NH+]=C/C1CC1, energy change 22.1 ± 0.6 kcal/mol, activation energy 46.5 ± 0.6 kcal/mol  (ring opening)

**C/C=C1/OCC(S)O1**
* CCC(=O)OCC=S, energy change -16.2 ± 0.6 kcal/mol, activation energy 29.3 ± 0.6 kcal/mol
* C/C=C(\O)OCC=S, energy change 10.9 ± 0.6 kcal/mol, activation energy 44.2 ± 0.6 kcal/mol
* CC=C1OC=CO1.S, energy change 20.9 ± 0.6 kcal/mol, activation energy 67.7 ± 0.6 kcal/mol  (loss of hydrogen sulfide)